Easiest reactions found, calculated (gas phase, no zero-point energy; reactants and products apart; closed-shell steps only; machine-learned potential)

From CC/C=C/PC.NC1SC=C1Br

| product | barrier (kcal/mol) | reaction energy (kcal/mol) |
|---|---|---|
| CC[C@@H](/C=P/C)[C@@H]1S[C@@H](N)[C@H]1Br | 24.9 ± 0.9 | -29.4 ± 0.8 |
| CC[C@@H](/C=P/C)[C@]1(Br)CS[C@H]1N | 27.9 ± 0.8 | -29.2 ± 0.8 |
| CC/C=C/P(C)[C@@H]1S[C@@H](N)[C@H]1Br | 69.8 ± 0.9 | -33.3 ± 0.8 |

From C=C(C)C(C)(N=N)[SiH2]C

| product | barrier (kcal/mol) | reaction energy (kcal/mol) |
|---|---|---|
| C[SiH2]C(C)=C(C)C.N#N | 11.0 ± 0.6 | -54.0 ± 0.6 |
| C=C(C)[C-](C)[N+](=N)[SiH2]C | 27.5 ± 0.7 | 2.6 ± 0.7 |
| C=C(C)/C(C)=N/N[SiH2]C | 31.8 ± 0.7 | -26.1 ± 0.6 |
| C=C1CNNC1(C)[SiH2]C | 60.7 ± 2.1 | -2.8 ± 0.6 |

From C=C(C)P(C)Cl

| product | barrier (kcal/mol) | reaction energy (kcal/mol) |
|---|---|---|
| C=PC(=C)C.Cl | 60.0 ± 0.4 | 38.9 ± 0.4 |
| CP1CC1(C)Cl | 68.8 ± 0.5 | 19.4 ± 0.4 |
| C=P(Cl)=C(C)C | 69.6 ± 0.5 | 45.0 ± 0.4 |
| C=C1CP1C.Cl | 74.1 ± 0.4 | 46.3 ± 0.4 |
| CC1=CP1C.Cl | 78.8 ± 0.4 | 49.5 ± 0.4 |
| C=C(Cl)P(C)C | 83.8 ± 0.4 | 16.4 ± 0.4 |

From C=C=C=C[SiH3]

| product | barrier (kcal/mol) | reaction energy (kcal/mol) |
|---|---|---|
| CC#CC=[SiH2] | 54.4 ± 0.4 | 5.9 ± 0.3 |
| C=C=CC=[SiH2] | 57.4 ± 0.4 | 9.7 ± 0.3 |
| C=C=C1C[SiH2]1 | 61.1 ± 2.0 | 6.2 ± 0.4 |
| C=CC1=C[SiH2]1 | 62.5 ± 0.4 | -7.7 ± 0.4 |

From CN(CF)CCS

| product | barrier (kcal/mol) | reaction energy (kcal/mol) |
|---|---|---|
| C=S.CN(C)CF | 76.9 ± 0.5 | 26.9 ± 0.5 |
| C=CN(C)CF.S | 78.8 ± 0.5 | 15.4 ± 0.5 |
| C/N=C/CS.CF | 92.0 ± 2.1 | 18.6 ± 0.5 |

From NN1CCC1

| product | barrier (kcal/mol) | reaction energy (kcal/mol) |
|---|---|---|
| CCCN=N | 46.6 ± 2.0 | -14.1 ± 0.3 |
| [NH3+]N1[CH-]CC1 | 73.6 ± 0.3 | 73.3 ± 0.3 |

From C[C@@H](C#N)[C@@](N)(S)OC#N

| product | barrier (kcal/mol) | reaction energy (kcal/mol) |
|---|---|---|
| CC(C#N)C(=N)S.N=C=O | 9.4 ± 0.7 | -12.2 ± 0.7 |
| CC(C#N)C(N)=S.N#CO | 15.5 ± 0.7 | 0.1 ± 0.7 |
| C[C@@H](C#N)[C@@]([NH3+])([S-])OC#N | 38.5 ± 0.7 | 21.0 ± 0.7 |

From [BH3-]O/C(CCl)=[O+]\C

| product | barrier (kcal/mol) | reaction energy (kcal/mol) |
|---|---|---|
| BOC(=O)CCl.C | 53.1 ± 0.5 | -31.9 ± 0.5 |